Lowest calculated barriers found (gas phase, electronic energies; products apart; ±0.5 kcal/mol)

reaction, barrier, reaction energy (kcal/mol)
CSN/C(Cl)=C\N -> CS.N=CC(=N)Cl | 32.2 | 4.8
CSN/C(Cl)=C\N -> C=S.N=C(Cl)CN | 41.4 | 12.2
CSN/C(Cl)=C\N -> CSN=C=CN.Cl | 46.8 | 26.3